Calculated reactions, lowest barriers found (gas phase, electronic energies; reactants and products apart)

**C=CCOC(=O)OC.CNC**
1. C=CCOC(O)(OC)N(C)C; activation energy 39.2 ± 0.8 kcal/mol, ΔE = 4.3 ± 0.8 kcal/mol  (addition)
2. COC(=O)OCC(C)N(C)C; activation energy 43.1 ± 0.8 kcal/mol, ΔE = -21.2 ± 0.8 kcal/mol  (addition)
3. COC(=O)OCCCN(C)C; activation energy 43.7 ± 0.8 kcal/mol, ΔE = -22.5 ± 0.8 kcal/mol  (addition)
4. C=CCOC(O)(CNC)OC; activation energy 81.6 ± 0.8 kcal/mol, ΔE = 4.5 ± 0.8 kcal/mol  (addition)
5. CNCCCCOC(=O)OC; activation energy 92.1 ± 0.8 kcal/mol, ΔE = -26.5 ± 0.8 kcal/mol  (addition)

**COC(=O)OCC(F)F.Nc1ccccc1**
1. COC(O)(Nc1ccccc1)OCC(F)F; activation energy 50.6 ± 1.1 kcal/mol, ΔE = 9.4 ± 1.1 kcal/mol  (addition)

**ClC1CCNN=N1**
1. C1=NN=NCC1.Cl; activation energy 37.9 ± 0.5 kcal/mol, ΔE = 19.7 ± 0.5 kcal/mol  (loss of hydrogen chloride)
2. ClC1CCN1.N#N; activation energy 40.7 ± 0.5 kcal/mol, ΔE = -40.8 ± 0.5 kcal/mol  (loss of nitrogen)
3. [N-]=[N+]=C(Cl)CCN; activation energy 46.5 ± 0.5 kcal/mol, ΔE = 7.8 ± 0.5 kcal/mol
4. C=C.N=N/N=C/Cl; activation energy 61.2 ± 0.5 kcal/mol, ΔE = 40.2 ± 0.5 kcal/mol  (retro-[4+2] cycloaddition)